Calculated relative energies of isomers, kJ/mol (gas phase, electronic energies; best shapes found; from a machine-learned potential, ±3 kJ/mol)

C=C[C@@]12O[C@]1(C=N)CP[C@H]2C  0
C/C=C1\OC(=C=N)CPC1C  47
C=C(C=N)O/C(=C\C)C(C)=P  57
C/C=C1\O[C@@]2(C=N2)CP[C@@H]1C  73

CCC1=NCCC1C  0
C/C=N/C(=C/C)CC  76
C/C=C(\CC)N1CC1  161
CCC1(N2CC2)CC1  202